Calculated relative energies of isomers, kcal/mol (electronic energies, gas phase; best shapes found; ±0.6 kcal/mol)

NC1CCN=C1O  0
N=C1CCNC1O  10
C=C1NCNC1O  19
C=NC(O)C(=C)N  26
N[C@@]12CCN1[C@H]2O  43

---

C=C(C(C)=O)C(C)/C(N)=C\S  0
C=C(C(C)=O)[C@@H](C)[C@]1(N)CS1  0
C=C(C(C)=O)/C(C)=C(\N)CS  0
C/C([O-])=C1\C[NH2+][C@]2(CS2)[C@@H]1C  42

---

O=COC1=NCCC1  0
C=C/C=N/COC=O  19
C=N/C=C/COC=O  24
C=CC(N=C)OC=O  25
C=N[C@@H]1C[C@H]1OC=O  33

---

N#CC1(F)NCCS1  0
N#CC(=S)NCCF  0
N#C/C(F)=N\CCS  11
N#C/C(F)=N/CCS  11
C=CSC(N)(F)C#N  15
C=CNC(F)(S)C#N  18
C=NC(F)(C#N)SC  19

---

ClP1C=CNCC1  0
C=CP(Cl)CC=N  20
C=N/C=C\P(C)Cl  22
ClC1CP=CCN1  25

---

CC1C=CC(=O)N1  0
Cc1ccc(O)[nH]1  8
C/C(N)=C/C=C=O  30
CC(=N)/C=C\C=O  31
CC1(N)C=CC1=O  36
CC(=N)C1C=C1O  69